Calculated barriers (gas phase, electronic energies; relative to separate molecules; from a machine-learned potential)

# CC1=C=NC(=O)N1

| product | barrier (kJ/mol) |
|---|---|
| CC(=N)C#N.[C-]#[O+] | 62 ± 9 |
| CC1=C=NC(O)=N1 | 210 ± 9 |
| C=C1[C]N=C(O)N1 | 295 ± 9 |

---

# FC1(CCl)C=C1.O=C=C1CC=N1

| product | barrier (kJ/mol) |
|---|---|
| O=C1C2=N[C@@H](C2)[C@@H]2[C@H]1[C@]2(F)CCl | 88 ± 4 |